Calculated reactions (electronic energies, gas phase; reactants and products apart; machine-learned potential)

reactant: C[C:1]12CCC1=C[CH2:2]2
product: C[C:1]1=C(C=[CH2:2])CC1
bonds: broken C1–C2
barrier: 1.12 ± 0.01 eV
reaction energy: -1.48 ± 0.01 eV

reactant: C[C:1]12C[CH:2]=[C:3]1[CH2:4][CH2:5]2
product: C[C@@:1]12C[C@@H:2]1[C:3](=[CH2:4])[CH2:5]2
bonds: broken C1–C3, C4–C5; formed C1–C2, C3–C5
barrier: 1.95 ± 0.02 eV
reaction energy: -1.02 ± 0.01 eV

reactant: CN1S[N:2]=[N:1]1.N=C/C([OH:3])=[CH:4]\N
product: CN1S[N:2]([CH:4](N)C(C=N)=[O:3])[NH:1]1
bonds: broken O3–H5; formed N1–H5, N2–C4
barrier: 1.30 ± 0.04 eV
reaction energy: 0.37 ± 0.03 eV

reactant: CCC#CB(O)[O:1][CH2:2][SH:3]
product: CCC#CB(O)[OH:1].[CH2:2]=[S:3]
bonds: broken O1–C2, S3–H4; formed O1–H4
barrier: 2.01 ± 0.03 eV
reaction energy: 0.68 ± 0.03 eV

reactant: CCC#[C:1][B:2](O)OC[SH:3]
product: CCC#[CH:1].O[B:2]1OC[S:3]1
bonds: broken C1–B2, S3–H4; formed C1–H4, B2–S3
barrier: 2.60 ± 0.03 eV
reaction energy: 0.68 ± 0.03 eV

reactant: CC[C:1]#[C:2]B(O)OC[SH:3]
product: CC[C:1]1=[CH:2]B(O)OC[S:3]1
bonds: broken S3–H4; formed C1–S3, C2–H4
barrier: 3.03 ± 0.03 eV
reaction energy: -1.25 ± 0.03 eV

reactant: CC[C:1]#[C:2]B(O)O[CH2:3]S
product: CC[C:1]1=[CH:2]B(O)O[CH:3]1S
bonds: broken C3–H4; formed C1–C3, C2–H4
barrier: 3.46 ± 0.09 eV
reaction energy: -1.21 ± 0.03 eV

reactant: C/C=N/O[C:1]1(C)[O:2][CH2:3][O:4]1
product: C/C=N/O[C:1](C)=[O:4].[O:2]=[CH2:3]
bonds: broken C1–O2, C3–O4
barrier: 1.52 ± 0.03 eV
reaction energy: -0.18 ± 0.03 eV

reactant: CC1([O:3]/[N:2]=[CH:1]/C)OCO1
product: CC1([OH:3])OCO1.C[C:1]#[N:2]
bonds: broken C1–H4, N2–O3; formed O3–H4
barrier: 2.43 ± 0.03 eV
reaction energy: -1.37 ± 0.03 eV

reactant: C/[CH:1]=N/[O:2][C:3]1([CH3:4])OCO1
product: C1O[C:3](=[CH2:4])O1.C[CH2:1]N=[O:2]
bonds: broken O2–C3, C4–H5; formed C1–H5
barrier: 3.09 ± 0.03 eV
reaction energy: 1.94 ± 0.03 eV